Lowest calculated barriers found (gas phase, electronic energies; relative to separate molecules; closed-shell steps only; machine-learned potential, ±0.8 kcal/mol)

product, barrier, reaction energy (kcal/mol)

C=CN(C)C.O=C=CC1CC1
CC(C(=O)C=C1CC1)N(C)C	49.3	-15.7  (addition)
CN(C)CCOC#CC1CC1	54.2	20.1  (addition)

* * *

C#CC=C=O.C=CN(C)C
C#C/C=C(/[O-])CC=[N+](C)C	4.5	-5.3  (addition)
C#CC#COC(C)N(C)C	22.4	7.1  (addition)
CN(C)C1CC=C=CC1=O	26.7	-16.5  ([4+2] cycloaddition)
C#CC(C=O)CN(C)C=C	32.4	-21.1  (addition)

* * *

C=CN(C)C.CS(=O)C=C=O
[CH2-][S+](C=C=O)OCCN(C)C	68.1	19.7  (addition)

* * *

C=CN(C)C.O=C=Cc1ccncc1
C[N+](C)=CC/C([O-])=C\c1ccncc1	9.3	2.9  (addition)